Calculated reactions, lowest barriers found (electronic energies, gas phase; reactants and products apart; closed-shell steps only)

CCC1(N)C(=O)N1C

| product | reaction energy (kcal/mol) | barrier (kcal/mol) | kind |
|---|---|---|---|
| CCC(=[NH2+])/C([O-])=N/C | -11 ± 1 | 4 ± 1 | ring opening |
| CC/C(N)=N\C.[C-]#[O+] | -20 ± 1 | 32 ± 1 | retro-[2+1] cycloaddition |


CC1=C(N)[C@](C)(N)[C@@H](C)C1

| product | reaction energy (kcal/mol) | barrier (kcal/mol) | kind |
|---|---|---|---|
| C[C@H]1C[C@H](C)[C@@](C)(N)C1=N | 2 ± 1 | 77 ± 1 |  |
| C[C@H]1C[C@@H](C)C(=N)[C@]1(C)N | 0 ± 1 | 82 ± 1 | [1,3] hydrogen shift |
| C[C@@]1(N)[C@@H]2C[C@@](C)(C2)[C@@H]1N | 18 ± 1 | 84 ± 2 |  |
| CCC/C(C)=C(/N)C(C)=N | 15 ± 1 | 99 ± 1 |  |


B[C@]1(C=C)O[C@@]1(C)CC

| product | reaction energy (kcal/mol) | barrier (kcal/mol) | kind |
|---|---|---|---|
| B/C(=C/C)O/C(C)=C\C | -11 ± 1 | 40 ± 1 |  |
| B/C(=C\C)O/C(C)=C\C | -8 ± 1 | 53 ± 1 |  |


FC1=CPC1.NOC/C=N\O

| product | reaction energy (kcal/mol) | barrier (kcal/mol) | kind |
|---|---|---|---|
| NOCC(N=O)C1(F)CPC1 | -8 ± 1 | 37 ± 1 | addition |
| NO/C=C/N(O)C1(F)CPC1 | -13 ± 1 | 42 ± 1 | addition |
| NOC/C=N\O[C@H]1PC[C@@H]1F | -16 ± 1 | 57 ± 1 | addition |


O=C=NC1OP1CCCl

| product | reaction energy (kcal/mol) | barrier (kcal/mol) | kind |
|---|---|---|---|
| O=C/N=C\O/P=C/CCl | 9 ± 1 | 46 ± 1 |  |
| N#COP(C=O)CCCl | 11 ± 1 | 54 ± 1 |  |
| O=C=NC(O)/P=C/CCl | 11 ± 1 | 61 ± 1 |  |
| C=CP1OC1N=C=O.Cl | 18 ± 1 | 63 ± 1 | loss of hydrogen chloride |
| O=C=NP(C=O)CCCl | -16 ± 1 | 64 ± 1 |  |
| O=C=NC(=O)PCCCl | -12 ± 1 | 65 ± 2 |  |
| O=C=N[C@H](O)P1C[C@@H]1Cl | 8 ± 1 | 72 ± 1 |  |


CC(=[OH+])C1[BH2-]C1.S=CCCl

| product | reaction energy (kcal/mol) | barrier (kcal/mol) | kind |
|---|---|---|---|
| BC[C@H](C(C)=O)[C@@H](S)CCl | -27 ± 1 | 13 ± 1 |  |
| BC[C@H](C(=C)O)[C@@H](S)CCl | -19 ± 1 | 18 ± 1 |  |
| CC1=[O+][BH2-]CC1SCCCl | -42 ± 1 | 19 ± 1 |  |
| C/C(=[O+]/[C@H](S)CCl)[C@@H]1[BH2-]C1 | -13 ± 1 | 29 ± 1 | addition |


CCN(CC)C(O)C(C)=O

| product | reaction energy (kcal/mol) | barrier (kcal/mol) | kind |
|---|---|---|---|
| CC(=O)C=O.CCNCC | 19 ± 1 | 43 ± 1 |  |
| CCN(CC)[C@H]1O[C@@]1(C)O | 17 ± 1 | 54 ± 1 |  |
| CC=O.CCN(C=O)CC | 3 ± 1 | 71 ± 1 | loss of acetaldehyde |
| C=C(O)C(O)N(CC)CC | 11 ± 1 | 78 ± 1 | [1,3] hydrogen shift |


CO/C=C(/C#CCN)CO

| product | reaction energy (kcal/mol) | barrier (kcal/mol) | kind |
|---|---|---|---|
| C=O.COC=C=C=CCN | 29 ± 1 | 53 ± 1 | loss of formaldehyde |
| C#C/C(=C/OC)CO.C=N | 25 ± 1 | 81 ± 1 |  |
| COCC1=C=C(CN)OC1 | 22 ± 1 | 103 ± 1 |  |


CB/C=C(/C)O.FC1(Cl)NP1

| product | reaction energy (kcal/mol) | barrier (kcal/mol) | kind |
|---|---|---|---|
| CBC[C@](C)(O)N1P[C@@]1(F)Cl | -12 ± 1 | 39 ± 1 | addition |
| C[BH-](/C=C(/C)O)[N+]1=C(Cl)P1.F | 2 ± 1 | 51 ± 1 |  |


NCCC(=S)S

| product | reaction energy (kcal/mol) | barrier (kcal/mol) | kind |
|---|---|---|---|
| C=C(S)S.C=N | 32 ± 1 | 40 ± 1 |  |
| SC1(S)CCN1 | 15 ± 1 | 43 ± 1 |  |
| [NH3+]C/C=C(/[S-])S | 33 ± 1 | 56 ± 1 | [1,3] hydrogen shift |
| NCC=C(S)S | 8 ± 1 | 59 ± 1 | [1,3] hydrogen shift |
| CCN.S=C=S | -4 ± 1 | 77 ± 1 |  |


C=C=CN(N)COC

| product | reaction energy (kcal/mol) | barrier (kcal/mol) | kind |
|---|---|---|---|
| C=C[CH-][N+](=N)COC | -5 ± 1 | 34 ± 1 | [1,4] hydrogen shift |
| C#C[CH-]N([NH3+])COC | 56 ± 1 | 58 ± 1 | [1,5] hydrogen shift |
| C=C=[C-]N([NH3+])COC | 59 ± 1 | 62 ± 1 | [1,3] hydrogen shift |


COC1C=CC(C)=NC1

| product | reaction energy (kcal/mol) | barrier (kcal/mol) | kind |
|---|---|---|---|
| COC1C=NC(C)=CC1 | 1 ± 1 | 44 ± 1 | [1,5] hydrogen shift |
| C=O.CC1=NCC=CC1 | 10 ± 1 | 48 ± 1 | loss of formaldehyde |
| COC1=CC=C(C)NC1 | -3 ± 1 | 49 ± 1 | [1,5] hydrogen shift |
| C=C1C=CC(OC)CN1 | 4 ± 1 | 68 ± 1 | [1,3] hydrogen shift |
| COC1=C[C@H]2[C@H](C)N2C1 | 17 ± 1 | 73 ± 1 |  |
| CO[C@H]1C=N[C@@]2(C)C[C@@H]12 | 12 ± 1 | 74 ± 1 |  |
| CO[C@H]1C=N[C@]2(C)C[C@H]12 | 11 ± 1 | 75 ± 1 |  |